C#CCCBr with 5 partners: lowest calculated barriers found (gas phase, no zero-point energy; relative to the pair in contact; products in contact; from a machine-learned potential, ±0.6 kcal/mol)

barrier and reaction energy in kcal/mol
hydroxide → C#CCCO.[Br-]   4.7   -47.6
azide ion → C#CCCN=[N+]=[N-].[Br-]   13.7   -17.7
cyanide → C#CCCC#N.[Br-]   12.1   -43.7
borohydride → B.C#CCC.[Br-]   16.4   -17.0
methoxide → C#CC=C.CO.[Br-]   1.1   -50.6